Computed reactant, transition state and product (gas phase, electronic energies; machine-learned potential, ±0.7 kcal/mol)

C=C1C[C@@H]2C[C@]12S → C=C=C(S)CC=C

Reactant (Å):
C 0.31 -1.72 -1.27
C 0.32 -0.59 -0.59
C 1.32 0.55 -0.42
C 0.23 1.34 0.31
C -0.23 0.57 1.50
C -0.75 0.16 0.14
S -2.46 0.20 -0.27
H 1.20 -2.07 -1.79
H -0.59 -2.32 -1.35
H 2.22 0.35 0.16
H 1.59 0.98 -1.38
H 0.00 2.39 0.18
H 0.46 -0.08 2.02
H -0.97 1.06 2.12
H -2.89 -0.68 0.64

Transition state (Å), 35.8 kcal/mol above it:
C 0.04 -1.02 -1.99
C 0.02 -0.54 -0.73
C 1.51 0.51 -0.14
C 0.63 1.37 0.52
C -0.34 0.63 1.38
C -0.82 -0.35 0.32
S -2.33 -1.21 0.45
H 0.92 -1.52 -2.38
H -0.77 -0.82 -2.68
H 2.01 -0.26 0.43
H 2.06 0.87 -1.00
H 0.31 2.29 0.05
H 0.12 0.10 2.21
H -1.15 1.24 1.76
H -2.43 -1.14 1.78

Product (Å), at 2.3 kcal/mol:
C -0.52 -1.01 -2.37
C -0.78 -0.79 -1.11
C 2.06 1.12 0.63
C 0.78 1.17 0.29
C -0.31 0.44 1.01
C -1.05 -0.55 0.15
S -2.46 -1.37 0.87
H 0.20 -1.77 -2.66
H -1.02 -0.46 -3.15
H 2.39 0.53 1.48
H 2.81 1.68 0.09
H 0.47 1.76 -0.57
H 0.11 -0.09 1.88
H -1.05 1.15 1.41
H -1.87 -1.65 2.04

Changing bonds at start, saddle and product (Å; atoms numbered as listed): C2–C3 1.53, 1.92, 3.84; C4–C6 1.55, 2.26, 2.52


C=C=NO/C(=C(/C)Cl)C(O)O → C/C(Cl)=C(/OCC#N)C(O)O ([1,3] shift of a group)

Reactant (Å):
C -0.07 -4.07 -0.80
C -0.21 -2.78 -0.63
N -0.43 -1.57 -0.55
O 0.47 -0.91 0.35
C 0.19 0.44 0.40
C 0.16 1.03 1.59
C 0.02 2.49 1.89
Cl 0.33 0.06 3.02
C 0.02 1.15 -0.92
O -1.24 0.96 -1.50
O 1.05 0.70 -1.76
H 0.58 -4.44 -1.58
H -0.59 -4.76 -0.16
H -0.13 3.08 0.99
H -0.83 2.65 2.55
H 0.92 2.85 2.40
H 0.10 2.23 -0.77
H -1.39 0.00 -1.49
H 0.89 1.09 -2.62

Transition state (Å), 7.9 kcal/mol above it:
C -0.26 -4.14 -0.26
C -0.53 -2.85 -0.45
N -0.79 -1.69 -0.64
O 0.68 -0.80 0.01
C 0.37 0.46 0.18
C 0.20 0.97 1.43
C 0.02 2.39 1.83
Cl 0.26 -0.12 2.77
C 0.17 1.29 -1.08
O -1.06 1.00 -1.67
O 1.24 0.99 -1.93
H 0.25 -4.70 -1.03
H -0.57 -4.63 0.65
H 0.00 3.05 0.97
H -0.92 2.50 2.37
H 0.82 2.69 2.50
H 0.14 2.35 -0.86
H -1.19 0.04 -1.62
H 1.04 1.40 -2.78

Product (Å), at -53.6 kcal/mol:
C 0.05 -2.32 -0.10
C -1.05 -1.95 -1.01
N -1.91 -1.59 -1.70
O 1.04 -1.31 -0.04
C 0.57 -0.04 0.21
C 0.27 0.35 1.45
C -0.23 1.70 1.85
Cl 0.42 -0.76 2.77
C 0.50 0.91 -0.97
O -0.80 1.31 -1.30
O 1.14 0.27 -2.04
H 0.53 -3.22 -0.47
H -0.38 -2.51 0.88
H -0.23 2.39 1.01
H -1.25 1.63 2.23
H 0.40 2.10 2.65
H 1.01 1.84 -0.71
H -1.32 0.52 -1.49
H 1.08 0.87 -2.79

Changing bonds at start, saddle and product (Å; atoms numbered as listed): N3–O4 1.43, 1.84, 3.39; C1–O4 3.40, 3.48, 1.41


N=C(OCO)C(N)(F)N=O → C=O.NC(=O)C(N)(F)N=O (loss of formaldehyde)

Reactant (Å):
N -1.31 0.49 0.17
C -0.16 -0.01 0.33
O 1.01 0.57 0.63
C 1.02 1.99 0.69
O 1.02 2.57 -0.57
C 0.02 -1.50 0.12
N -1.16 -2.22 0.24
F 1.01 -1.98 0.94
N 0.75 -1.66 -1.27
O 0.18 -2.42 -1.99
H -1.36 1.49 0.33
H 0.19 2.33 1.32
H 1.97 2.24 1.16
H 0.15 2.48 -0.97
H -1.21 -2.98 -0.42
H -1.95 -1.60 0.16

Transition state (Å), 36.0 kcal/mol above it:
N -1.12 0.67 -0.08
C -0.14 0.00 0.56
O 0.69 0.52 1.34
C 1.12 2.21 0.57
O 0.73 2.15 -0.64
C 0.07 -1.43 0.11
N -1.11 -2.17 0.18
F 1.07 -2.02 0.81
N 0.74 -1.34 -1.32
O 0.12 -1.95 -2.13
H -1.44 1.42 0.53
H 0.53 2.75 1.31
H 2.17 2.08 0.78
H -0.30 1.51 -0.65
H -1.07 -2.99 -0.41
H -1.89 -1.59 -0.09

Product (Å), at -5.5 kcal/mol:
N -0.52 0.48 -0.48
C 0.13 -0.26 0.45
O 0.81 0.18 1.35
C 1.19 3.30 0.71
O 0.40 3.26 -0.21
C -0.07 -1.78 0.27
N -1.41 -2.19 0.23
F 0.63 -2.43 1.25
N 0.75 -2.17 -0.98
O 0.06 -2.49 -1.91
H -0.32 1.48 -0.51
H 1.39 2.41 1.32
H 1.74 4.23 0.93
H -0.95 0.04 -1.27
H -1.59 -2.82 -0.54
H -2.07 -1.43 0.25

Bond lengths, start to saddle to product (Å; atoms in order): O3–C4 1.42, 1.90, 3.21; O5–H14 0.96, 1.22, 3.65; N1–H14 2.72, 1.31, 1.00